Computed reactions and their energies (gas phase, no zero-point energy; reactants and products apart; closed-shell steps only)

Reactant: COCC(=[OH+])O[BH-](C)C
Product: C.CBOC(=O)COC
Reaction energy: -20.7 ± 0.6 kcal/mol

Reactant: COCC(=[OH+])O[BH-](C)C
Product: CBOC(C)(O)COC
Reaction energy: -26.6 ± 0.6 kcal/mol

Reactant: COCC(=[OH+])O[BH-](C)C
Product: C.C[BH-](C)OC(=[OH+])C=O
Reaction energy: 2.8 ± 0.6 kcal/mol

Reactant: O=C(Cl)CF.c1ccoc1
Product: FC[C@]1(Cl)O[C@H]2C=C[C@@H]1O2
Reaction energy: 8.1 ± 0.7 kcal/mol

Reactant: O=C(Cl)CF.c1ccoc1
Product: O=C(CF)[C@H]1C=C[C@@H](Cl)O1
Reaction energy: -2.2 ± 0.7 kcal/mol

Reactant: O=C(Cl)CF.c1ccoc1
Product: O=C(CF)[C@H]1OC=C[C@H]1Cl
Reaction energy: -0.7 ± 0.7 kcal/mol

Reactant: O=C(Cl)CF.c1ccoc1
Product: F/C=C(\Cl)OC1C=COC1
Reaction energy: 21.9 ± 0.7 kcal/mol

Reactant: O=C(Cl)CF.c1ccoc1
Product: F/C=C(\Cl)OC1CC=CO1
Reaction energy: 16.2 ± 0.7 kcal/mol

Reactant: C=C=C=COC=O
Product: C#CC(=C)OC=O
Reaction energy: -6.6 ± 0.3 kcal/mol

Reactant: C=C=C=COC=O
Product: C=C=C(C=O)C=O
Reaction energy: -12.5 ± 0.3 kcal/mol

Reactant: C=C=C=COC=O
Product: C#CC=C.O=C=O
Reaction energy: -29.3 ± 0.3 kcal/mol

Reactant: C=C=C=COC=O
Product: C1#C[C@@H]2O[C@H](C1)O2
Reaction energy: 55.5 ± 0.4 kcal/mol

Reactant: C=C=C=COC=O
Product: CC#CC1OC1=O
Reaction energy: 2.3 ± 0.3 kcal/mol

Reactant: C=C1CC1C#N.ON[C@H]1C[C@@H]1Br
Product: C[C@]1(ON[C@H]2C[C@@H]2Br)C[C@@H]1C#N
Reaction energy: -33.4 ± 0.8 kcal/mol